Lowest calculated barriers found (gas phase, no zero-point energy; products apart; machine-learned potential, ±0.6 kcal/mol)

Reactions of CC(=S)OCC(F)(F)F

| product | reaction energy (kcal/mol) | barrier (kcal/mol) | kind |
|---|---|---|---|
| CC(=O)SCC(F)(F)F | -14.1 | 51.8 | [1,3] shift of a group |
| C=C(S)OCC(F)(F)F | 17.8 | 63.8 | [1,3] hydrogen shift |
| C=C=S.OCC(F)(F)F | 33.0 | 78.5 |  |
| CC(=S)OC=C(F)F.F | 35.1 | 80.6 | loss of hydrogen fluoride |
| CC=S.O=CC(F)(F)F | 30.1 | 85.3 |  |
| CC(=S)OC(F)(F)CF | 11.4 | 94.9 |  |